Calculated reactions, lowest barriers found (gas phase, electronic energies; reactants and products apart)

Start: CC#CC(C)(CO)OC
  C=O.CC=C=C(C)OC   Ea = 50.2 ± 0.4 kcal/mol   ΔE 19.7 ± 0.4 kcal/mol  (loss of formaldehyde)
  C=O.CC=C=C(C)CO   Ea = 52.0 ± 0.4 kcal/mol   ΔE 12.9 ± 0.4 kcal/mol  (loss of formaldehyde)
  C=C(C#CC)CO.CO   Ea = 64.5 ± 0.4 kcal/mol   ΔE 17.2 ± 0.4 kcal/mol  (loss of methanol)
  COC1(C)C=C(C)OC1   Ea = 74.4 ± 0.4 kcal/mol   ΔE -27.2 ± 0.4 kcal/mol
  COC1(C)C/C1=C(/C)O   Ea = 79.4 ± 0.4 kcal/mol   ΔE 0.5 ± 0.4 kcal/mol
  C/C=C1/OCC1(C)OC   Ea = 80.4 ± 0.4 kcal/mol   ΔE -5.2 ± 0.4 kcal/mol
  C=O.CC#CC(C)OC   Ea = 96.3 ± 0.4 kcal/mol   ΔE 21.7 ± 0.4 kcal/mol  (loss of formaldehyde)

* * *

Start: C=N/C(N)=C\C.CCSC1=CN1
  C/C=C(/N)NCC1(SCC)C=N1   Ea = 10.0 ± 0.8 kcal/mol   ΔE -55.0 ± 0.9 kcal/mol  (addition)
  C=N[C@@](N)(CC)[C@H]1N=C1SCC   Ea = 16.6 ± 0.8 kcal/mol   ΔE -59.4 ± 0.8 kcal/mol  (addition)

* * *

Start: CCC/C(CBr)=N/C(O)(O)F
  CCCC(=N)CBr.O=C(O)F   Ea = 35.5 ± 0.8 kcal/mol   ΔE 1.1 ± 0.8 kcal/mol
  CCC/C(CBr)=N/C(=O)O.F   Ea = 35.5 ± 0.8 kcal/mol   ΔE -3.0 ± 0.8 kcal/mol  (loss of hydrogen fluoride)
  CCC/C(=C\Br)N=C(O)O.F   Ea = 40.1 ± 0.8 kcal/mol   ΔE 10.3 ± 0.8 kcal/mol  (loss of hydrogen fluoride)
  CCC/C(CBr)=N/C(=O)F.O   Ea = 44.2 ± 0.8 kcal/mol   ΔE 4.2 ± 0.8 kcal/mol  (loss of water)
  CCCC(=C/Br)/N=C(/O)F.O   Ea = 59.2 ± 0.8 kcal/mol   ΔE 17.3 ± 0.8 kcal/mol  (loss of water)

* * *

Start: S=NO[C@@]12C[C@H]1O2
  C=CC(=O)ON=S   Ea = 15.5 ± 0.5 kcal/mol   ΔE -74.9 ± 0.5 kcal/mol
  O=NS[C@]12C[C@H]1O2   Ea = 36.6 ± 0.5 kcal/mol   ΔE -18.2 ± 0.5 kcal/mol  ([1,3] shift of a group)